[R]C=CC=O with hydrogen chloride (addition): computed barriers for 11 substituents R (gas phase, no zero-point energy; relative to separate molecules; lowest routes found; ±0.6 kcal/mol)

R = 2-hydroxyethyl: Cl.O=C/C=C/CCO → OCC/C=C/C(O)Cl

| R | barrier relative to R = H (kcal/mol) | reaction energy (kcal/mol) |
|---|---|---|
| trimethylsilyl | +2.1 | -7.8 |
| trifluoromethoxy | -1.0 | -6.2 |
| 2-hydroxyethyl | -1.3 | -7.2 |
| methylsulfinyl | +4.4 | -8.0 |
| 4-fluorophenyl | -3.1 | -6.1 |
| H | 0.0 | -7.4 |
| tert-butyl | +5.6 | -6.4 |
| amino | -9.1 | -3.1 |
| dimethylamino | -12.2 | -2.6 |
| chloromethyl | -0.3 | -7.5 |
| propargyl | -1.0 | -7.7 |
(R = H: 21.5 kcal/mol)